Computed reactions, easiest found (gas phase, no zero-point energy; products apart)

From C#CCC(N)(O)CN

| product | barrier (kJ/mol) | reaction energy (kJ/mol) | kind |
|---|---|---|---|
| C#CCC(=O)CN.N | 156 ± 2 | +51 ± 2 | loss of ammonia |
| C=C=C.N=C(O)CN | 205 ± 2 | +52 ± 2 |  |
| C#CCC(=N)CN.O | 245 ± 2 | +66 ± 2 | loss of water |
| C#C/C=C(\N)CN.O | 254 ± 2 | +43 ± 2 | loss of water |


From N[C@@](O)(CCF)[C@@H]1CO1

| product | barrier (kJ/mol) | reaction energy (kJ/mol) | kind |
|---|---|---|---|
| N.O=C(CCF)C1CO1 | 170 ± 3 | +45 ± 3 | loss of ammonia |
| N/C(=C\CF)C1CO1.O | 234 ± 3 | +59 ± 3 | loss of water |
| N=C(CCF)C1CO1.O | 235 ± 3 | +56 ± 3 | loss of water |
| NC(O)(CC=O)CCF | 252 ± 9 | -95 ± 3 |  |
| CC(=O)C(N)(O)CCF | 261 ± 9 | -115 ± 3 |  |